Calculated reactions, lowest barriers found (electronic energies, gas phase; products apart, ions in contact; closed-shell steps only; from a machine-learned potential)

**C=C1OCOC(=C=S)O1**
* O=C1CSC#COCO1, barrier 38.1 ± 0.7 kcal/mol   energy change -6.3 ± 0.6 kcal/mol  ([3,3] sigmatropic shift)
* S=C1C[C@]23OCO[C@]12O3, barrier 49.1 ± 0.6 kcal/mol   energy change 18.3 ± 0.6 kcal/mol
* C=C=O.C=O.O=C=C=S, barrier 51.9 ± 0.7 kcal/mol   energy change 34.2 ± 2.2 kcal/mol
**C[C@](O)([OH2+])C[C@@H]1CO1**
* CC(O)(O)CC1C[OH+]1, barrier 1.9 ± 0.3 kcal/mol   energy change -1.3 ± 0.3 kcal/mol  ([1,5] hydrogen shift)
* CC(=[OH+])CC1CO1.O, barrier 26.4 ± 0.3 kcal/mol   energy change -4.6 ± 0.3 kcal/mol  (loss of water)
**CC(CCl)ON(C)C**
* C=NC.CC(O)CCl, barrier 58.6 ± 0.6 kcal/mol   energy change -16.5 ± 0.6 kcal/mol
* C=C(C)ON(C)C.Cl, barrier 61.8 ± 0.6 kcal/mol   energy change 15.1 ± 0.6 kcal/mol  (loss of hydrogen chloride)
* CC(Cl)CON(C)C, barrier 65.5 ± 0.6 kcal/mol   energy change 1.7 ± 0.6 kcal/mol
* CCC(Cl)ON(C)C, barrier 68.8 ± 0.6 kcal/mol   energy change -2.5 ± 0.6 kcal/mol
* C/C=C/Cl.CN(C)O, barrier 69.1 ± 0.6 kcal/mol   energy change 20.1 ± 0.6 kcal/mol
**CC1=CC1C(=O)CN**
* C=C=C/C=C(\O)CN, barrier 38.0 ± 0.6 kcal/mol   energy change -8.0 ± 0.6 kcal/mol
* CC1=CC/1=C(/O)CN, barrier 75.7 ± 0.6 kcal/mol   energy change 21.9 ± 0.6 kcal/mol  ([1,3] hydrogen shift)